Computed reactions, easiest found (gas phase, electronic energies; reactants and products apart; closed-shell steps only)

{"reactant": "CS.ClC/C=C/Cc1ccccc1", "reactions_kcal_mol": [{"product": "CSC(CCCl)Cc1ccccc1", "barrier": 51.1, "reaction_energy": -23.4, "error": 0.9, "type": "addition"}]}


{"reactant": "ClC/C=C\\Br.c1ccoc1", "reactions_kcal_mol": [{"product": "ClC[C@@H]1[C@H](Br)[C@H]2C=C[C@@H]1O2", "barrier": 23.6, "reaction_energy": -14.7, "error": 0.7, "type": "[4+2] cycloaddition"}, {"product": "C=C[C@@H](Br)[C@@H]1OC=C[C@@H]1Cl", "barrier": 41.1, "reaction_energy": -7.4, "error": 0.7}, {"product": "Cl/C=C/[C@@H](Br)[C@@H]1C=COC1", "barrier": 44.5, "reaction_energy": -7.4, "error": 0.7, "type": "addition"}, {"product": "Cl/C=C/[C@@H](Br)[C@@H]1CC=CO1", "barrier": 45.5, "reaction_energy": -9.4, "error": 0.7, "type": "addition"}, {"product": "Cl[C@@H]1C=C[C@H](C/C=C\\Br)O1", "barrier": 49.8, "reaction_energy": -11.6, "error": 0.7}, {"product": "ClC/C(=C\\Br)C1C=CCO1", "barrier": 54.6, "reaction_energy": -5.1, "error": 0.7, "type": "addition"}]}


{"reactant": "C=CCCl.C=P", "reactions_kcal_mol": [{"product": "CPC/C=C\\Cl", "barrier": 18.3, "reaction_energy": -31.8, "error": 0.4, "type": "addition"}, {"product": "CPC/C=C/Cl", "barrier": 19.8, "reaction_energy": -29.9, "error": 0.4, "type": "addition"}, {"product": "PCC/C=C/Cl", "barrier": 22.0, "reaction_energy": -25.3, "error": 0.4, "type": "addition"}, {"product": "C=PCCCCl", "barrier": 24.8, "reaction_energy": -29.1, "error": 0.5, "type": "addition"}, {"product": "C=PC(C)CCl", "barrier": 30.6, "reaction_energy": -28.6, "error": 0.5, "type": "addition"}]}


{"reactant": "C=C1BCCO1", "reactions_kcal_mol": [{"product": "BC(=C)OC=C", "barrier": 43.1, "reaction_energy": 26.9, "error": 0.5}, {"product": "C=C1[BH-]=CC[OH+]1", "barrier": 64.7, "reaction_energy": 50.6, "error": 0.4, "type": "hydrogen shift"}, {"product": "C=C1OCB1C", "barrier": 73.1, "reaction_energy": 11.7, "error": 0.5}, {"product": "C#CBCCO", "barrier": 77.4, "reaction_energy": 20.3, "error": 0.4}]}


{"reactant": "C[Si](C)(C)/C=C/CCl.O=CO", "reactions_kcal_mol": [{"product": "C[Si](C)(C)CC(CCl)OC=O", "barrier": 30.1, "reaction_energy": -16.0, "error": 0.8, "type": "addition"}, {"product": "C[Si](C)(C)C(CCCl)OC=O", "barrier": 37.2, "reaction_energy": -12.6, "error": 0.8, "type": "addition"}, {"product": "C[Si](C)(C)O.O=C/C=C/CCl", "barrier": 58.5, "reaction_energy": -16.6, "error": 1.0}, {"product": "C[Si](C)(C)[C@@H](O)[C@H](C=O)CCl", "barrier": 58.8, "reaction_energy": 2.6, "error": 0.8}]}


{"reactant": "C=CCCl.CN=[N+]=[N-]", "reactions_kcal_mol": [{"product": "CN1CC(CCl)N=N1", "barrier": 17.7, "reaction_energy": -29.4, "error": 0.6, "type": "[3+2] cycloaddition"}, {"product": "CN1N=NCC1CCl", "barrier": 18.1, "reaction_energy": -28.7, "error": 0.6, "type": "[3+2] cycloaddition"}, {"product": "C/N=N/N1CC1CCl", "barrier": 34.8, "reaction_energy": 2.4, "error": 0.6, "type": "[2+1] cycloaddition"}]}


{"reactant": "C#CC[C@@H](/C=C/O)[C@@H](N)CC", "reactions_kcal_mol": [{"product": "C#CC[C@@H](CC=O)[C@@H](N)CC", "barrier": 61.8, "reaction_energy": -10.4, "error": 0.8, "type": "[1,3] hydrogen shift"}, {"product": "C#CC/C=C/CO.C/C=C/N", "barrier": 63.2, "reaction_energy": 22.9, "error": 0.8}, {"product": "C#CC[C@H]1C[C@@H](O)[C@@H](C)[C@@H]1N", "barrier": 101.0, "reaction_energy": -18.8, "error": 0.8}]}


{"reactant": "C=P.Cl/C=C\\CCl", "reactions_kcal_mol": [{"product": "CPC(Cl)/C=C/Cl", "barrier": 18.7, "reaction_energy": -28.5, "error": 0.5, "type": "addition"}, {"product": "PCC(Cl)/C=C/Cl", "barrier": 23.9, "reaction_energy": -25.9, "error": 0.5, "type": "addition"}, {"product": "C=PC(Cl)CCCl", "barrier": 32.4, "reaction_energy": -28.7, "error": 0.5, "type": "addition"}, {"product": "C=CC(Cl)CPCl", "barrier": 37.3, "reaction_energy": -43.8, "error": 0.5}]}


{"reactant": "C=C/C=C/OC.N#C/C=C/CCl", "reactions_kcal_mol": [{"product": "CO[C@@H]1C=CC[C@@H](CCl)[C@@H]1C#N", "barrier": 18.7, "reaction_energy": -39.6, "error": 0.8, "type": "[4+2] cycloaddition"}, {"product": "CO[C@@H]1C=CC[C@H](C#N)[C@H]1CCl", "barrier": 20.9, "reaction_energy": -41.5, "error": 0.8, "type": "[4+2] cycloaddition"}]}


{"reactant": "C=C1O[C@@H]2C=NC[C@@]1(C)C2", "reactions_kcal_mol": [{"product": "CC12CC=CN(CC1=O)C2", "barrier": 46.9, "reaction_energy": -7.7, "error": 0.8, "type": "[3,3] sigmatropic shift"}, {"product": "C=N/C=C\\OC(=C)C(=C)C", "barrier": 75.2, "reaction_energy": 35.2, "error": 0.7}, {"product": "C[C@]12O[C@@H]3C=N[C@H]1[C@@]2(C)C3", "barrier": 79.2, "reaction_energy": 3.8, "error": 2.1}, {"product": "C=C(O)C1(C)CC=C=NC1", "barrier": 102.5, "reaction_energy": 44.7, "error": 0.7}]}


{"reactant": "C=C(O)C(N)(Br)CC", "reactions_kcal_mol": [{"product": "CC[C@@]1(N)C[C@@]1(O)Br", "barrier": 39.0, "reaction_energy": 17.6, "error": 0.6}, {"product": "C=C(O)[C@@H](N)[C@H](C)Br", "barrier": 47.8, "reaction_energy": 5.2, "error": 0.6}, {"product": "CCC(N)(Br)C(C)=O", "barrier": 61.4, "reaction_energy": -11.5, "error": 0.6, "type": "[1,3] hydrogen shift"}, {"product": "C=C=O.CCC(N)Br", "barrier": 66.2, "reaction_energy": 17.9, "error": 0.6, "type": "loss of ketene"}, {"product": "C=C(O)C(=N)Br.CC", "barrier": 113.1, "reaction_energy": 23.9, "error": 0.6, "type": "loss of ethane"}]}


{"reactant": "Br.CC(=O)/C=C\\CCl", "reactions_kcal_mol": [{"product": "C/C(O)=C/C(Br)CCl", "barrier": 6.6, "reaction_energy": -12.2, "error": 0.6, "type": "addition"}, {"product": "CC(O)(Br)/C=C\\CCl", "barrier": 19.0, "reaction_energy": -7.9, "error": 0.6, "type": "addition"}, {"product": "CC(=O)CC(Br)CCl", "barrier": 34.3, "reaction_energy": -22.1, "error": 0.6, "type": "addition"}]}